Computed activation energies (electronic energies, gas phase; closed-shell steps only; machine-learned potential, ±2 kJ/mol)

reaction, barrier (kJ/mol)
NN1[C@@H]2CO[C@H]1NO2>>NN1C=NOC1CO  183
NN1[C@@H]2CO[C@H]1NO2>>NNC1COC=NO1  367
COCCC(=O)SN>>COC/C=C(/O)SN  298
COCCC(=O)SN>>C=C.C=O.NSC=O  394